Substitution at carbon: 4 computed examples (gas phase, electronic energies; relative to the pair in contact; products in contact; ±0.7 kcal/mol)

barrier, reaction energy in kcal/mol
C=[N+]([O-])[O-].O=[N+]([O-])/C=C\O → C=[N+]([O-])O/C=C/O.O=N[O-]: 47.2, 7.2
C=[N+]([O-])[O-].CN(C)/C=C/Cl → CC[N+](=O)[O-].C[N-]/C=C/Cl: 43.5, 0.6
C=[N+]([O-])[O-].CN(C)/C=C/Cl → CN(C)/C=C/C[N+](=O)[O-].[Cl-]: 28.4, -37.6
C=[N+]([O-])[O-].CN(C)/C=C/Cl → CN(C)/C=C\C[N+](=O)[O-].[Cl-]: 42.4, -33.7